Loss of hydrogen chloride, calculated (gas phase, no zero-point energy; products apart; closed-shell steps only)

(reaction energy, barrier; kJ/mol)
CC(=O)C(C)C(=S)Cl → CC(=O)C(C)=C=S.Cl: +60 ± 2, 184 ± 2
C/C(Cl)=C1/COC(C)CS1 → C=C=C1COC(C)CS1.Cl: +136 ± 3, 283 ± 3
CC=C=NC(F)Cl → CC#C/N=C/F.Cl: +82 ± 2, 202 ± 2
BCC(Cl)(CC)OC → B/C=C(/CC)OC.Cl: +62 ± 2, 122 ± 2
CC1(Cl)COON=C1Cl → C/C(C=O)=C(\Cl)N=O.Cl: -80 ± 3, 244 ± 3
C=CC1=NCCCC1(C)Cl → C=CC1=NCCC=C1C.Cl: +68 ± 3, 221 ± 3
C[C@@H](Cl)S[C@H](C)[SiH3] → C=CSC(C)[SiH3].Cl: +84 ± 2, 184 ± 2
CC(=O)C1(Cl)NC(C)(C)S1 → CC(=O)C(=S)N=C(C)C.Cl: +32 ± 3, 157 ± 3
S[C@H]1[SiH2]OC[C@]1(Cl)[SiH2]Cl → Cl.SC1[SiH2]OC/C1=[SiH]\Cl: +156 ± 3, 294 ± 9
CNC(N)CC(C)(C)Cl → CNC(N)C=C(C)C.Cl: +82 ± 3, 213 ± 3